Easiest reactions found, calculated (gas phase, electronic energies; relative to separate molecules; products in contact; closed-shell steps only; ±0.4 kcal/mol)

C=C(CO)CBr.CSNNS
- CSNNSCC(CO)CBr: energy change -25.4 kcal/mol, barrier 54.1 kcal/mol
- CSN(NS)C(C)(CO)CBr: energy change -23.2 kcal/mol, barrier 54.3 kcal/mol

N#[N+]CC(F)F
- C[C+](F)F.N#N: energy change -17.9 kcal/mol, barrier 23.9 kcal/mol
- F[CH+]CF.N#N: energy change 16.5 kcal/mol, barrier 24.6 kcal/mol
- F.N#[N+]/C=C\F: energy change 10.7 kcal/mol, barrier 60.6 kcal/mol
- F.N#[N+]/C=C/F: energy change 9.7 kcal/mol, barrier 61.9 kcal/mol
- N#[N+]C=C(F)F.[H][H]: energy change 41.8 kcal/mol, barrier 101.4 kcal/mol